Addition, calculated barrier (gas phase, no zero-point energy; relative to separate molecules; closed-shell steps only; ±3 kJ/mol)

(barrier; kJ/mol)
NO.S=C=NCBr>>NO/C(S)=N/CBr  130
C=C(C)CN=C=S.C=CO>>CC(C)(CC=O)CN=C=S  119
BrC1ONCS1.ON=C=C1CC1>>ONC(=C1CC1)N1CSC(Br)O1  222
CS.Nc1ccc(CN=C=S)cc1>>CSC1CC(N)=CC=C1CN=C=S  211
CC(C)CN=C=S.O=CO>>CC(C)/C=N/C(=S)OCO  245
C=CC=C.C=CCN=C=S>>C=CC(C)C/C=C\N=C=S  146
CCN=C=S.c1cc[nH]c1>>S=C=NCCC1C=CCN1  301
BO.Cc1ccc(CN=C=S)cc1>>CC1=CCC(CN=C=S)=CC1BO  184
CCN=C=S.c1c[nH]cn1>>CCNC(=S)C1C=NC=N1  179
C=CC(=C)C.NCN=C=S>>C=C=C(C)C/C(S)=N\CN  195